Calculated relative energies of isomers, kcal/mol (gas phase, electronic energies; best shapes found; machine-learned potential, ±0.5 kcal/mol)

| isomer | energy |
|---|---|
| O=CCCCC(=O)ONC=O | 0 |
| O=C=NOC1(O)CCCCO1 | 10 |
| O=C=NOC(=O)CCCCO | 13 |

| isomer | energy |
|---|---|
| C=C(C=O)NC | 0 |
| C=N/C(C)=C\O | 5 |
| C/N=C(/C)C=O | 6 |
| C=[NH+]/C(C)=C\[O-] | 14 |
| C=NC(=C)CO | 16 |

| isomer | energy |
|---|---|
| CC#Cc1ccon1 | 0 |
| CC#CC1=NC1C=O | 16 |
| C=C=C=C1C=CON1 | 37 |

| isomer | energy |
|---|---|
| CCC1(C)CC=CO1 | 0 |
| C/C=C(\C)CCC=O | 5 |
| CCC(C)/C=C\C=O | 5 |
| CC/C(C)=C\CC=O | 5 |
| CC/C(C)=C/CC=O | 5 |
| C=C(CC)CCC=O | 6 |
| C=C(CC)C/C=C\O | 12 |

| isomer | energy |
|---|---|
| CC(=O)Nc1ccon1 | 0 |
| C/C(O)=N\c1ccon1 | 11 |
| CC(=O)/N=c1\cco[nH]1 | 22 |
| C=C(O)Nc1ccon1 | 24 |

| isomer | energy |
|---|---|
| CNC(=O)CPC(O)O | 0 |
| C/N=C(/O)CPC(O)O | 17 |
| CNC(=O)C[PH](O)=CO | 19 |